Computed barriers and reaction energies (gas phase, no zero-point energy; relative to separate molecules; ±0.8 kcal/mol)

ClC1C([CH3:1])=[C:2]1Cl.N#CO[C:4](F)=[CH2:3]>>N#CO[C@H:4](F)[CH2:3][C@:2]1(Cl)C(=[CH2:1])[C@H]1Cl
broken C1-H5; formed C2-C3, H5-C4
energy change -34 kcal/mol   barrier 41 kcal/mol

C=C(F)O[C:3]#[N:4].CC1=[C:1](Cl)[CH:2]1Cl>>C=C(F)O/[CH:3]=[N:4]/[C:1]1(Cl)C(C)=[C:2]1Cl
broken C2-H5; formed C1-N4, H5-C3
energy change -26 kcal/mol   barrier 43 kcal/mol